Lowest calculated barriers found (electronic energies, gas phase; relative to separate molecules; from a machine-learned potential, ±4 kJ/mol)

{
 "reactant": "C=COC.CC(=O)CCN=C=O",
 "reactions_kj_mol": [
  {
   "product": "C=C(CCN=C=O)OCCOC",
   "barrier": 217,
   "reaction_energy": 1,
   "type": "addition"
  }
 ]
}